Computed reactions, easiest found (gas phase, electronic energies; reactants and products apart; ±0.7 kcal/mol)

{"reactant": "N=C(N)S.NCC(O)(F)S", "reactions_kcal_mol": [{"product": "F.N=C(N)S.NCC(=O)S", "reaction_energy": 3.1, "barrier": 0.6, "type": "loss of hydrogen fluoride"}, {"product": "NC(N)(S)NCC(O)(F)S", "reaction_energy": -5.9, "barrier": 49.0, "type": "addition"}]}